Calculated reaction energies (electronic energies, gas phase; relative to separate molecules; closed-shell steps only; ±0.9 kcal/mol)

Reactions of FC1=C(Br)CC1.O=C(F)ON1NO1

| product | reaction energy (kcal/mol) | kind |
|---|---|---|
| O[C@](F)(ON1NO1)[C@]1(Br)CC=C1F | -6.8 | addition |
| O[C@](F)(ON1NO1)[C@@]1(F)CC=C1Br | -7.2 | addition |
| F[C@H](ON1NO1)O[C@@]1(F)CC=C1Br | 0.4 | addition |